Computed reactions and their energies (gas phase, no zero-point energy; reactants and products apart; closed-shell steps only; from a machine-learned potential)

CC1=CNN/C1=C\N
  C/C(=C/[NH-])C(=N)C=[NH2+]   reaction energy 59 ± 9 kJ/mol  (ring opening)
  Cc1cn[nH]c1CN   reaction energy -119 ± 2 kJ/mol  ([1,5] hydrogen shift)
C=CC(C#N)(CO)C(=N)CC
  C/C=C(/C#N)CO.CCC#N   reaction energy 2 ± 3 kJ/mol
  C=C/C(C#N)=C(/N)CC.C=O   reaction energy 33 ± 3 kJ/mol  (loss of formaldehyde)
  C=CC(=C=N)CO.CCC#N   reaction energy 104 ± 3 kJ/mol
  C=CC(=C=N)C(=N)CC.C=O   reaction energy 157 ± 3 kJ/mol  (loss of formaldehyde)
  C=C[C@@]1(C#N)CO[C@@]1(N)CC   reaction energy 16 ± 3 kJ/mol
  CCC(=N)C1(C#N)CCOC1   reaction energy -43 ± 3 kJ/mol
  C=CC1(C(=N)CC)COC1=N   reaction energy 34 ± 3 kJ/mol
  C=CC1(CO)C(=N)N=C1CC   reaction energy 59 ± 3 kJ/mol
  C=CC(C#N)(C#N)CO.CC   reaction energy 50 ± 3 kJ/mol  (loss of ethane)
C/N=C(\N)O/C(Cl)=C(\O)F
  C/N=C(\N)OC(Cl)=C=O.F   reaction energy 98 ± 3 kJ/mol  (loss of hydrogen fluoride)
CCC(C)(C)B/C(C)=C/N
  CCC(C)CB/C(C)=C/N   reaction energy -14 ± 3 kJ/mol
  CCC(C)(C)B1[C@@H](C)[C@@H]1N   reaction energy 113 ± 3 kJ/mol
  C/C(BCCC(C)C)=C\N   reaction energy -13 ± 3 kJ/mol
  CCC(C)(C)BC(C)C=N   reaction energy 46 ± 3 kJ/mol
CPC(C)C.N[C]C1=CC1O
  CC(C)P(C)[C@@H](N)C1=C[C@@H]1O   reaction energy -218 ± 3 kJ/mol  (addition)
C=C(Br)C1=CNCN=C1
  C=N/C=C(\C=N)C(=C)Br   reaction energy 80 ± 3 kJ/mol  (ring opening)
  C=C(Br)C1=CN=CNC1   reaction energy -10 ± 3 kJ/mol  ([1,5] hydrogen shift)
  C=C(Br)C1=CN2CN2C1   reaction energy 177 ± 3 kJ/mol